C=CCCC=C=O with 7 partners: lowest calculated barriers found (electronic energies, gas phase; relative to separate molecules; from a machine-learned potential, ±0.6 kcal/mol)

| partner | products | barrier (kcal/mol) | reaction energy (kcal/mol) |
|---|---|---|---|
| ozone | C=CCCC1OOOC1=O | 4.5 | -72.5 |
| formonitrile oxide | O=C=CCCC1CC=NO1 | 12.3 | -47.2 |
| hydroxyborane | C=CCCC(BO)C=O | 14.1 | -32.8 |
| methyl vinyl ether | C=CCC[C@H]1C(=O)C[C@@H]1OC | 18.7 | -25.1 |
| hydrogen cyanide | N=CC/C=C/CC=C=O | 35.5 | -9.4 |
| phosphine | C=CCC/C=C(/O)P | 38.3 | -16.0 |
| methanethiol | CSC(C)CCC=C=O | 42.6 | -24.5 |